Computed reactions and their energies (gas phase, electronic energies; reactants and products apart; closed-shell steps only; ±3 kJ/mol)

# CC1=NCP1Br.S=c1nc[nH]o1
1. C[C@]12SC3=N[C@H](NO3)N1CP2Br; energy change 81 kJ/mol


# C/C=C(\Br)C(C)(C)CCC
1. CCC[C@]1(C)C[C@]1(Br)CC; energy change 34 kJ/mol
2. C/C=C\Br.CCC=C(C)C; energy change 105 kJ/mol
3. C[C@H]1[C@H](C)CC(C)(C)[C@@H]1Br; energy change -76 kJ/mol